Calculated relative energies of isomers, eV (electronic energies, gas phase; best shapes found)

isomer,energy
CC(=O)CC(O)O,0.00
C/C(O)=C/C(O)O,0.40 ± 0.01
C=C(O)CC(O)O,0.55 ± 0.01
C/C(O)=C\C(O)O,0.61 ± 0.01
C[C@@]1(O)C[C@H](O)O1,0.62 ± 0.01
C[C@@]1(O)C[C@@H](O)O1,0.66 ± 0.01

isomer,energy
OC(O)Cc1ccccc1,0.00
O[C@@H]1C[C@@H]2C=CC=C[C@H]2O1,1.40 ± 0.02
OC1(O)CC12C=CCC=C2,1.89 ± 0.02

isomer,energy
N=C(F)CN,0.00
NC/C=N\F,2.15 ± 0.02
FNC1CN1,3.06 ± 0.02

isomer,energy
CC(=O)CC(O)O,0.00
O=CCCC(O)O,0.27 ± 0.01
OC/C=C/C(O)O,0.97 ± 0.01
OC[C@@H]1C[C@H](O)O1,1.11 ± 0.01
OC(O)CC1CO1,1.35 ± 0.01

isomer,energy
CC(C)n1cccc1,0.00
CCCn1cccc1,0.07 ± 0.02
CC(C)C1C=CC=N1,0.48 ± 0.02

isomer,energy
c1ccc(Cn2cccc2)cc1,0.00
C1=CC2c3ccccc3CN2C1,0.50 ± 0.04
C1=CC[N+]([CH-]c2ccccc2)=C1,1.76 ± 0.04